Loss of methane: 10 computed examples (gas phase, electronic energies; products apart, ions in contact; closed-shell steps only; machine-learned potential)

(barrier, reaction energy; kcal/mol)
C[C@@](N)(O)[C@](C)(N)CCF → C.CC(N)(CCF)C(N)=O: 76 ± 1, -8 ± 1
CO[C@@H](C)[C@@](C)(O)C(C)C → C.COC(C)C(=O)C(C)C: 88 ± 1, 9 ± 1
COC[O+](C)OC → C.CO[O+](C)C=O: 76 ± 1, 8 ± 1
CC1C=CC(C)(C)O1 → C.Cc1ccc(C)o1: 70 ± 1, 0 ± 1
CC(C)(N)OCS → C.CC(=N)OCS: 89 ± 1, 5 ± 1
CC(C)=C=C=C(C)O → C.CC(C)=C=C=C=O: 92 ± 1, 14 ± 1
CC[C@@H]1N=C[C@](C)(O)N1 → C.CCc1ncc(O)[nH]1: 77 ± 1, -1 ± 1
C=CCS/C(CC)=N/O → C.C=CCSC(=C)N=O: 83 ± 1, 42 ± 1
CCNC(C)C(C)C → C.CC/N=C/C(C)C: 84 ± 2, 11 ± 1
CC[C@@H]1N=C[C@](C)(O)N1 → C.CCC1N=CC(=O)N1: 73 ± 1, -5 ± 1